Easiest calculated reactions found for C=CCF, by partner (gas phase, electronic energies; relative to separate molecules; products in contact; closed-shell steps only; machine-learned potential, ±0.5 kcal/mol)

| partner | products | barrier (kcal/mol) | reaction energy (kcal/mol) |
|---|---|---|---|
| methylenetrimethylphosphorane | C=CCCP(C)(C)(C)F | 16 | -48 |
| isoprene | CC1=CCC(CF)CC1 | 24 | -46 |
| acetic acid | CC(=O)OC(C)CF | 34 | -19 |
| aniline | N[C@@]12C=C[C@@H](C=C1)[C@H](CF)C2 | 34 | +3 |
| hydrogen cyanide | N=CC/C=C/F | 37 | -10 |
| dimethylamine | CN(C)CCCF | 40 | -22 |
| methanethiol | CSC(C)CF | 45 | -26 |
| phosphine | CC(P)CF | 45 | -28 |
| hydrogen fluoride | CC(F)CF | 46 | -17 |
| trimethylamine | C=CC[N+](C)(C)C.[F-] | 57 | +10 |